Calculated reactions and barriers (gas phase, no zero-point energy; reactants and products apart; from a machine-learned potential)

reactant: CS/C(C)=C/[BH2:3].C[C@]1(Cl)[C@H:1](C)[O:2]1
product: CS/C(C)=C/[BH:3][O:2]C(C)(Cl)[CH2:1]C
bonds: broken C1–O2, B3–H4; formed C1–H4, O2–B3
reaction energy: -313 ± 4 kJ/mol
barrier: 114 ± 4 kJ/mol

reactant: CS/C(C)=[CH:6]/[BH2:5].C[C@@H:1]1[O:2][C@@:3]1(C)[Cl:4]
product: CS/C(C)=[CH:6]/[CH:1](C)[C:3](C)=[O:2].[Cl:4][BH2:5]
bonds: broken C1–O2, C3–Cl4, B5–C6; formed C1–C6, Cl4–B5
reaction energy: -173 ± 4 kJ/mol
barrier: 139 ± 4 kJ/mol

reactant: C/C(=C\[BH2:5])[S:6]C.C[C@@H:1]1[O:2][C@@:3]1(C)[Cl:4]
product: C/C(=C\[BH2-:5][Cl:4])[S+:6](C)[CH:1](C)[C:3](C)=[O:2]
bonds: broken C1–O2, C3–Cl4; formed C1–S6, Cl4–B5
reaction energy: -101 ± 4 kJ/mol
barrier: 166 ± 4 kJ/mol

reactant: B/[CH:3]=[C:4](\C)SC.C[C@]1(Cl)[C@H:1](C)[O:2]1
product: B[C@H:3]1[C@@H:1](C)[C@](C)(Cl)[O:2][C@:4]1(C)SC
bonds: broken C1–O2; formed C1–C3, O2–C4
reaction energy: -165 ± 4 kJ/mol
barrier: 205 ± 4 kJ/mol

* * *

reactant: C/[CH:1]=C1/[CH2:2]O[PH:3]1.CS[C:4](CCl)=[S:5]
product: CS[CH:4](CCl)[S:5][CH:1](C)C1=[PH:3]2O[CH:2]12
bonds: broken C2–H6; formed C1–S5, C2–P3, H6–C4
reaction energy: -57 ± 4 kJ/mol
barrier: 115 ± 4 kJ/mol

reactant: C(/[CH3:1])=[C:2]1\COP1.CS[C:3](CCl)=[S:4]
product: CS[C@@:3](CCl)([C@@:2]1(C=[CH2:1])COP1)[SH:4]
bonds: broken C1–H5; formed C2–C3, H5–S4
reaction energy: -36 ± 4 kJ/mol
barrier: 124 ± 4 kJ/mol

reactant: C/C=C1/CO[PH:1]1.CS[C:2](=S)[CH2:3]Cl
product: C/C=C1/CO[P:1]1[C:2](=S)SC.Cl[CH3:3]
bonds: broken P1–H4, C2–C3; formed P1–C2, H4–C3
reaction energy: -51 ± 4 kJ/mol
barrier: 284 ± 4 kJ/mol

* * *

reactant: Fc1ccc([CH:1]([OH:2])[CH2:3]C(CC2CC2)=[O:4])cc1
product: C1CC1CC(=[CH2:3])[OH:4].Fc1ccc([CH:1]=[O:2])cc1
bonds: broken C1–C3, O2–H5; formed O4–H5
reaction energy: +100 ± 5 kJ/mol
barrier: 163 ± 5 kJ/mol

reactant: O[CH:1](c1ccc(F)cc1)[CH2:2]C(CC1CC1)=[O:3]
product: O[CH:1](c1ccc(F)cc1)[O:3]C(CC1CC1)=[CH2:2]
bonds: broken C1–C2; formed C1–O3
reaction energy: +67 ± 5 kJ/mol
barrier: 323 ± 10 kJ/mol

* * *

reactant: Cl[C@H]1C[NH:1][C@:2]12C[S:3]2
product: ClC1C[N:1]=[C:2]1C[SH:3]
bonds: broken N1–H4, C2–S3; formed S3–H4
reaction energy: -16 ± 2 kJ/mol
barrier: 120 ± 2 kJ/mol

reactant: Cl[C@H]1CN[C@:1]12[CH2:2][S:3]2
product: ClC1CN/[C:1]1=[CH:2]/[SH:3]
bonds: broken C1–S3, C2–H4; formed S3–H4
reaction energy: +4 ± 2 kJ/mol
barrier: 186 ± 2 kJ/mol

reactant: Cl[C@H:1]1CN[C@:2]12[CH2:3][S:4]2
product: Cl[CH:1]1CN[C:2](=[S:4])[CH2:3]1
bonds: broken C1–C2, C3–S4; formed C1–C3
reaction energy: -167 ± 2 kJ/mol
barrier: 245 ± 9 kJ/mol

reactant: Cl[C@H]1C[NH:1][C@:2]12[CH2:3][S:4]2
product: ClC1C[NH:1][CH2:3][C:2]1=[S:4]
bonds: broken N1–C2, C3–S4; formed N1–C3
reaction energy: -78 ± 2 kJ/mol
barrier: 246 ± 2 kJ/mol